Isomers by computed energy, kcal/mol (gas phase, no zero-point energy; best shapes found; machine-learned potential, ±0.6 kcal/mol)

isomer,energy
C1=C[C@H]2CCN[C@H](N2)O1,0
C=C1O[C@@H]2NCC[C@H]1N2,2
C#CC(CCN)NC=O,22
C#C[C@H]1CCN[C@@H](O)N1,27
C#CC(N)CC/N=C\O,34

isomer,energy
OC(S)=C=CCS,0
OC#CC(S)CS,8
O[C][C@H]1SC[C@@H]1S,23
O[C][C@H]1SC[C@H]1S,24

isomer,energy
N=C(CBr)COC=O,0
BrCC1=NOCOC1,42
Br/C=C1\COCON1,56
CO/C=C(/CBr)N=O,68

isomer,energy
C[C@H]1[C@@H]2CN[C@H]1O[C@@H]2F,0
CO[C@H](F)[C@@H]1C=CNC1,15
C=[NH+][CH-]/C=C\C(F)OC,55